Calculated reactions, lowest barriers found (gas phase, electronic energies; reactants and products apart; closed-shell steps only; from a machine-learned potential)

reaction, barrier, reaction energy (kJ/mol)
C#CN[Si](C)(OC=C)C(=C)C >> C=C(C)[Si@@]1(C)N=C=C[C@H](C)O1  186 ± 3  -54 ± 3
C#CN[Si](C)(OC=C)C(=C)C >> C#CN[Si]1(C)OCCCC1=C  198 ± 3  -69 ± 3
C#CN[Si](C)(OC=C)C(=C)C >> C#CN[Si@@]1(C)O[C@H](C)CC1=C  212 ± 3  -68 ± 3
CC1=C(Br)CCN1 >> CC(=N)C1(Br)CC1  299 ± 9  62 ± 2
CC1=C(Br)CCN1 >> C=[NH+][C-](C)C(=C)Br  305 ± 9  154 ± 2
CC1=C(Br)CCN1 >> CC1(Br)C=CCN1  353 ± 9  -14 ± 2
O=C1CC(F)=NS1 >> O=C=C/C(F)=N\S  232 ± 2  107 ± 2
O=C1CC(F)=NS1 >> [O-]C1=CC(F)N=[S+]1  260 ± 2  236 ± 9
O=C1CC(F)=NS1 >> Oc1cc(F)ns1  292 ± 2  4 ± 2
O=C1CC(F)=NS1 >> F.O=C1C=C=NS1  377 ± 2  296 ± 9
C=C1CCC[C@@H](O)[C@@H]1C >> C/C=C(/C)CCCC=O  181 ± 2  47 ± 2
C=C1CCC[C@@H](O)[C@@H]1C >> C=C[C@@H](O)[C@H](C)C(=C)C  303 ± 2  93 ± 2
C=C1CCC[C@@H](O)[C@@H]1C >> C=C1CCC=CC1C.O  310 ± 2  58 ± 2
C=C1CCC[C@@H](O)[C@@H]1C >> C=C(CC)CCCC=O  374 ± 2  52 ± 2
C=C1CCC[C@@H](O)[C@@H]1C >> C=C(CCC)C(C)C=O  377 ± 2  53 ± 2
C=C1CCC[C@@H](O)[C@@H]1C >> C/C=C(\C)CCCC=O  392 ± 2  48 ± 2
C#CN(C)C >> C=[C-][N+](=C)C  258 ± 2  109 ± 1
C#CN(C)C >> C#C[NH+]([CH2-])C  363 ± 2  304 ± 1
C#CN(C)C >> C=C1CN1C  425 ± 1  -7 ± 2
CC(C)[C@@H]1CC=C2C[C@H]2O1 >> C=C(C=O)[C@H]1C[C@H]1C(C)C  158 ± 9  -116 ± 2
CC(C)[C@@H]1CC=C2C[C@H]2O1 >> C=CC1=CC1.CC(C)C=O  211 ± 2  92 ± 2
CC(C)[C@@H]1CC=C2C[C@H]2O1 >> CC(C)C1CC=CC=CO1  250 ± 2  -158 ± 2
CC(C)[C@@H]1CC=C2C[C@H]2O1 >> C=C(C=O)[C@@H]1C[C@H]1C(C)C  269 ± 9  -120 ± 2
CC(C)[C@@H]1CC=C2C[C@H]2O1 >> CC(C)C(=O)CCC1=CC1  279 ± 2  -21 ± 2
C=COC(=O)OOC >> C=COC(=O)O.C=O  144 ± 1  -216 ± 1
C=COC(=O)OOC >> C=COC(=O)OCO  205 ± 1  -286 ± 1
C=COC(=O)OOC >> C#C.COOC(=O)O  246 ± 2  121 ± 1
Cn1[c-][n+](C)cc1-c1ccc(C#N)cc1 >> Cc1ncc(-c2ccc(C#N)cc2)n1C  248 ± 4  -145 ± 4
CNC(C)NN1NO1.O=C1OC1=C=S >> CN[C@@H](C)N(N1NO1)[C@]1(O)OC1=C=S  144 ± 4  -38 ± 4
CC1=CC1S.CC1CC1=N >> C=C1[C@@H](S)[C@@H]1[C@]1(N)C[C@H]1C  116 ± 3  -180 ± 3
CC1=CC1S.CC1CC1=N >> CC1=C(S)[C@@H]1N[C@@H]1C[C@H]1C  139 ± 3  -126 ± 3
C=NC(=S)C(S)Cl >> SC(Cl)C1=NCS1  105 ± 2  -1 ± 2
C=NC(=S)C(S)Cl >> C=N[C@@]1(S)S[C@@H]1Cl  123 ± 2  28 ± 2
C=NC(=S)C(S)Cl >> C=NC(=S)C=S.Cl  185 ± 2  62 ± 2
C=NC(=S)C(S)Cl >> CN=C=S.S=CCl  189 ± 2  13 ± 2
C=NC(=S)C(S)Cl >> SC1=NCSC1Cl  228 ± 2  -82 ± 2
C=NC(=S)C(S)Cl >> C=N/C(S)=C(/S)Cl  232 ± 2  25 ± 2
C=NC(=S)C(S)Cl >> C/N=C1/SC1(S)Cl  239 ± 2  53 ± 2
C[C@@H](N)[C@H](O)[C@@H](C)NF >> CC(=N)[C@@H](O)[C@@H](C)N.F  209 ± 3  -169 ± 3
C[C@@H](N)[C@H](O)[C@@H](C)NF >> C.C[C@@H](N)[C@H](O)/C=N\F  388 ± 9  51 ± 3
C[C@@H](N)[C@H](O)[C@@H](C)NF >> CC(CO)NF.CC=N  434 ± 3  93 ± 3